Calculated reactions, lowest barriers found (gas phase, electronic energies; products apart; closed-shell steps only)

reactant: CS(=O)(=O)CC(=N)OCB(O)O
product: CS(=O)(O)=CC(=N)OCB(O)O
barrier: 255 ± 4 kJ/mol
reaction energy: 178 ± 4 kJ/mol

reactant: CS(=O)(=O)CC(=N)OCB(O)O
product: C=S(C)(=O)O.N#COCB(O)O
barrier: 280 ± 4 kJ/mol
reaction energy: 302 ± 4 kJ/mol

reactant: CS(=O)(=O)CC(=N)OCB(O)O
product: C=S(=O)(O)CC(=N)OCB(O)O
barrier: 282 ± 4 kJ/mol
reaction energy: 204 ± 4 kJ/mol

reactant: CS(=O)(=O)CC(=N)OCB(O)O
product: CS1(=O)(O)CC(=N)OC1B(O)O
barrier: 348 ± 4 kJ/mol
reaction energy: 193 ± 4 kJ/mol

* * *

reactant: N=C(CN)OCC(N)=O
product: N=C(O)COC(=N)CN
barrier: 199 ± 3 kJ/mol
reaction energy: 33 ± 3 kJ/mol

reactant: N=C(CN)OCC(N)=O
product: N/C=C1\NC(N)(O)CO1
barrier: 241 ± 3 kJ/mol
reaction energy: 71 ± 3 kJ/mol

reactant: N=C(CN)OCC(N)=O
product: N=C(CN)O/C=C(\N)O
barrier: 276 ± 3 kJ/mol
reaction energy: 96 ± 3 kJ/mol

reactant: N=C(CN)OCC(N)=O
product: NC(=O)COC1(N)CN1
barrier: 302 ± 3 kJ/mol
reaction energy: 82 ± 3 kJ/mol

reactant: N=C(CN)OCC(N)=O
product: N.N=C(CN)OC=C=O
barrier: 312 ± 3 kJ/mol
reaction energy: 194 ± 3 kJ/mol

reactant: N=C(CN)OCC(N)=O
product: N/C=C(/N)OCC(N)=O
barrier: 368 ± 3 kJ/mol
reaction energy: 44 ± 3 kJ/mol

reactant: N=C(CN)OCC(N)=O
product: N=C=CN.NC(=O)CO
barrier: 375 ± 3 kJ/mol
reaction energy: 157 ± 3 kJ/mol

reactant: N=C(CN)OCC(N)=O
product: N=C1COC(CN)NO1
barrier: 433 ± 3 kJ/mol
reaction energy: 234 ± 3 kJ/mol

reactant: N=C(CN)OCC(N)=O
product: CN.N#COCC(N)=O
barrier: 457 ± 3 kJ/mol
reaction energy: 120 ± 3 kJ/mol

* * *

reactant: CC(C)NCC#CS
product: C=C=CS.CC(C)=N
barrier: 173 ± 2 kJ/mol
reaction energy: 35 ± 2 kJ/mol

reactant: CC(C)NCC#CS
product: CC(C)NCC=C=S
barrier: 191 ± 2 kJ/mol
reaction energy: -55 ± 2 kJ/mol

reactant: CC(C)NCC#CS
product: C[C@H]1C[C@H]([C]S)CN1
barrier: 269 ± 2 kJ/mol
reaction energy: 66 ± 2 kJ/mol

* * *

reactant: C[C@](O)(Cl)[C@@](C)(F)NN
product: CC(=O)C(C)(Cl)NN.F
barrier: 92 ± 3 kJ/mol
reaction energy: 20 ± 3 kJ/mol

reactant: C[C@](O)(Cl)[C@@](C)(F)NN
product: CC(=O)C(C)(F)NN.Cl
barrier: 161 ± 3 kJ/mol
reaction energy: 36 ± 3 kJ/mol

reactant: C[C@](O)(Cl)[C@@](C)(F)NN
product: C=C(Cl)C(C)(F)NN.O
barrier: 330 ± 3 kJ/mol
reaction energy: 78 ± 3 kJ/mol

* * *

reactant: CC(=O)NCOC(=N)CC1CCC1
product: CCC/C=C\C(=N)OCNC(C)=O
barrier: 336 ± 9 kJ/mol
reaction energy: -1 ± 4 kJ/mol

reactant: CC(=O)NCOC(=N)CC1CCC1
product: C=CCCCC(=N)OCNC(C)=O
barrier: 356 ± 9 kJ/mol
reaction energy: -12 ± 4 kJ/mol

reactant: CC(=O)NCOC(=N)CC1CCC1
product: C=C(CC)CC(=N)OCNC(C)=O
barrier: 365 ± 9 kJ/mol
reaction energy: -24 ± 4 kJ/mol

* * *

reactant: COC(=N)Cc1ccc(OC)cc1
product: CO.COc1ccc(CC#N)cc1
barrier: 277 ± 4 kJ/mol
reaction energy: 61 ± 4 kJ/mol